Calculated relative energies of isomers, eV (gas phase, electronic energies; best shapes found; from a machine-learned potential)

| isomer | energy |
|---|---|
| CC(Br)/C=C/CN | 0.00 |
| C[C@@H](Br)C[C@H]1CN1 | 0.38 ± 0.02 |
| CC(Br)/C=[C-]/C[NH3+] | 2.93 ± 0.02 |

---

| isomer | energy |
|---|---|
| C/C=C/C(C)N(C)C | 0.00 |
| C=CCC(C)N(C)C | 0.13 ± 0.02 |
| C[C@@H]1C[C@@]1(C)N(C)C | 0.21 ± 0.02 |

---

| isomer | energy |
|---|---|
| C=CO/C=N/S | 0.00 |
| CC1OC=[N+]1[S-] | 0.33 ± 0.09 |
| CC1O/C1=N/S | 0.35 ± 0.09 |
| C=CC(O)N=S | 0.44 ± 0.09 |
| C[C@@H]1O[C@@H]1N=S | 0.86 ± 0.09 |
| C/C=[O+]/C=N\[S-] | 1.65 ± 0.09 |

---

| isomer | energy |
|---|---|
| C/C(=C\O)CC(=O)NN | 0.00 |
| C/C(=C/C(=O)NN)CO | 0.02 ± 0.03 |
| CC1(CO)CC(=O)N1N | 0.13 ± 0.03 |
| C=C1C[C@@H](NN)O[C@@H]1O | 0.71 ± 0.03 |

---

| isomer | energy |
|---|---|
| C=C(C)C(C=O)ON | 0.00 |
| CC1=C(ON)COC1 | 0.05 ± 0.02 |
| C=C1COCC1ON | 0.20 ± 0.02 |

---

| isomer | energy |
|---|---|
| C#C[C@@H](Br)[C@H](C)C=O | 0.00 |
| C#C/C(Br)=C(/C)CO | 0.30 ± 0.02 |
| C#C[C@@H](Br)[C@@]1(C)CO1 | 0.81 ± 0.02 |

---

| isomer | energy |
|---|---|
| CO[C@@]1(C)NC=C(C)[C@H]1C | 0.00 |
| CO/C(C)=C(C)/C(C)=C/N | 0.63 ± 0.03 |
| CO/C(C)=C(\C)C(C)C=N | 0.69 ± 0.03 |
| C=C1[C@@H](C)[C@@H](N)[C@@]1(C)OC | 0.98 ± 0.03 |
| C=C(OC)[C@]1(C)[C@H](C)[C@@H]1N | 1.08 ± 0.03 |

---

| isomer | energy |
|---|---|
| CC(C#N)(CS)C(=N)Br | 0.00 |
| C[C@@]1(C#N)CS[C@@]1(N)Br | 0.04 ± 0.03 |
| CC1(C(=N)Br)CSC1=N | 0.20 ± 0.03 |
| CC1(C(=N)Br)[C]NSC1 | 1.69 ± 0.03 |

---

| isomer | energy |
|---|---|
| C=C(C=O)NCN=C=O | 0.00 |
| O=C=C1CN(C=O)CN1 | 0.74 ± 0.03 |
| C=NC(=C=O)CNC=O | 0.79 ± 0.03 |
| C=NCC(=C=O)NC=O | 1.04 ± 0.03 |
| C=NC(=C=O)C/N=C/O | 1.34 ± 0.03 |
| O=C1C2=NCN(C2)C1O | 3.22 ± 0.03 |

---

| isomer | energy |
|---|---|
| C=NC(N)NCBr | 0.00 |
| CNC(N)/N=C\Br | 0.08 ± 0.02 |
| CN1C(N)N1CBr | 1.46 ± 0.02 |